Easiest reactions found, calculated (gas phase, electronic energies; products apart; closed-shell steps only; from a machine-learned potential, ±0.4 kcal/mol)

# CSC(=O)NN
1. CS/C(O)=[NH+]/[NH-]; barrier 40.3 kcal/mol, ΔE 37.8 kcal/mol
2. CS/C(O)=N\N; barrier 50.8 kcal/mol, ΔE 15.2 kcal/mol
3. CS.NN=C=O; barrier 53.3 kcal/mol, ΔE 29.7 kcal/mol
4. COC(=S)NN; barrier 65.6 kcal/mol, ΔE 12.6 kcal/mol
5. CS.O=C1NN1; barrier 80.0 kcal/mol, ΔE 49.8 kcal/mol